Calculated reactions and barriers (electronic energies, gas phase; products apart; closed-shell steps only; from a machine-learned potential)

C[C:1](C)=[C:2]=NCC[OH:3] → C[CH:1](C)[C:2]1=NCC[O:3]1 (rearrangement): broken O3–H4; formed C1–H4, C2–O3; ΔE -31.2 ± 0.6 kcal/mol   barrier 47.5 ± 0.6 kcal/mol

CC(C)=[C:1]=N[CH2:2][CH2:3][OH:4] → CC(C)=[CH:1]N=[CH2:2].[CH2:3]=[O:4] (loss of formaldehyde): broken C2–C3, O4–H5; formed C1–H5; ΔE +11.8 ± 0.6 kcal/mol   barrier 51.0 ± 0.6 kcal/mol

CC(C)=[C:1]=[N:2]CC[OH:3] → CC(C)=[C:1]1[NH:2]CC[O:3]1 (rearrangement): broken O3–H4; formed C1–O3, N2–H4; ΔE -16.9 ± 0.6 kcal/mol   barrier 59.2 ± 0.6 kcal/mol

CC(C)=C=[N:1][CH2:2][CH2:3][OH:4] → CC(C)=[C-][NH+:1]=[CH2:2].[CH2:3]=[O:4] (loss of formaldehyde): broken C2–C3, O4–H5; formed N1–H5; ΔE +62.3 ± 0.6 kcal/mol   barrier 67.3 ± 0.6 kcal/mol

COCC(C)(F)[O:1][CH2:2][OH:3] → COCC(C)(F)[OH:1].[CH2:2]=[O:3] (loss of formaldehyde): broken O1–C2, O3–H4; formed O1–H4; ΔE +11.6 ± 0.6 kcal/mol   barrier 48.6 ± 0.6 kcal/mol

COC[C:1](OCO)([CH3:2])[F:3] → COC[C:1](OCO)=[CH2:2].[FH:3] (loss of hydrogen fluoride): broken C1–F3, C2–H4; formed F3–H4; ΔE +20.9 ± 0.6 kcal/mol   barrier 55.5 ± 0.6 kcal/mol

COC[C:1](F)([CH3:2])[O:3]CO → COC[C:1](F)=[CH2:2].OC[OH:3] (fragmentation): broken C1–O3, C2–H4; formed O3–H4; ΔE +24.4 ± 0.6 kcal/mol   barrier 75.5 ± 0.6 kcal/mol

CC(F)(OCO)[CH2:3][O:2][CH3:1] → CC(F)(OCO)[CH:3]=[O:2].[CH4:1] (loss of methane): broken C1–O2, C3–H4; formed C1–H4; ΔE +0.5 ± 0.6 kcal/mol   barrier 88.3 ± 2.1 kcal/mol

COC[C:1](C)(F)[O:2][CH2:3]O → COC[CH:1](C)F.O[CH:3]=[O:2] (loss of formic acid): broken C1–O2, C3–H4; formed C1–H4; ΔE -3.5 ± 0.6 kcal/mol   barrier 94.8 ± 0.6 kcal/mol

CN(N)C[C@@:3](C)(C#[N:4])[C@H:1](C)[SH:2] → CN(N)C[C:3](C)=C=[NH:4].C[CH:1]=[S:2] (fragmentation): broken C1–C3, S2–H5; formed N4–H5; ΔE +48.4 ± 0.8 kcal/mol   barrier 53.7 ± 0.8 kcal/mol

C[C@H](S)[C@@](C)(CN(C)[NH2:3])[C:1]#[N:2] → C[C@H](S)[C@@]1(C)CN(C)[NH:3][C:1]1=[NH:2] (rearrangement): broken N3–H4; formed C1–N3, N2–H4; ΔE -6.0 ± 0.8 kcal/mol   barrier 62.5 ± 0.8 kcal/mol

C[C@@H]([C@@](C)(CN(C)N)[C:2]#[N:3])[SH:1] → C[C@H]1[C@@](C)(CN(C)N)[C:2](=[NH:3])[S:1]1 (rearrangement): broken S1–H4; formed S1–C2, N3–H4; ΔE +6.3 ± 0.8 kcal/mol   barrier 63.2 ± 0.8 kcal/mol

C[C@@H]([C@](C)(C#[N:2])CN(C)N)[SH:1] → C[C@H]1[C@@](C)(CN(C)N)[C][NH:2][S:1]1 (rearrangement): broken S1–H3; formed S1–N2, N2–H3; ΔE +41.8 ± 0.8 kcal/mol   barrier 64.9 ± 0.8 kcal/mol

CN(N)C[C@@](C)(C#N)[C@H:2]([CH3:1])[SH:3] → CN(N)CC(C)(C#N)[CH:2]=[CH2:1].[SH2:3] (loss of hydrogen sulfide): broken C1–H4, C2–S3; formed S3–H4; ΔE +22.0 ± 0.8 kcal/mol   barrier 72.0 ± 0.8 kcal/mol

CN(N)C[C@@](C)(C#N)[C@H:2]([CH3:1])[SH:3] → CN(N)CC(C)(C#N)[CH:2]=[S:3].[CH4:1] (loss of methane): broken C1–C2, S3–H4; formed C1–H4; ΔE +21.8 ± 0.8 kcal/mol   barrier 88.6 ± 2.2 kcal/mol

C=C(C)[N:1](/C=N\[OH:3])[NH2:2] → C=C(C)/[N:1]=C/N=[O:3].[NH3:2] (loss of ammonia): broken N1–N2, O3–H4; formed N2–H4; ΔE +9.2 ± 2.1 kcal/mol   barrier 45.8 ± 0.6 kcal/mol

C/C=C\N[C:3](C)([N:2]=C=[CH2:1])[CH3:4] → C([CH3:1])#[N:2].C/C=C\N[C:3](C)=[CH2:4] (fragmentation): broken N2–C3, C4–H5; formed C1–H5; ΔE -8.9 ± 0.7 kcal/mol   barrier 29.3 ± 0.7 kcal/mol

C1=CC([O:3][CH2:2][CH3:1])=[N:4]O[SiH2]1 → C1=CC(=[O:3])[NH:4]O[SiH2]1.[CH2:1]=[CH2:2] (loss of ethylene): broken C1–H5, C2–O3; formed N4–H5; ΔE +12.2 ± 0.6 kcal/mol   barrier 47.3 ± 0.6 kcal/mol

CCOC1=[N:1]O[SiH2:2]C=C1 → CCOC1=CC=[SiH:2]O[NH:1]1 ([1,5] hydrogen shift): broken Si2–H3; formed N1–H3; ΔE +37.3 ± 0.6 kcal/mol   barrier 53.5 ± 0.7 kcal/mol

CCOC1=[N:1]O[SiH2:2][CH:3]=C1 → CCOC1=C[CH2:3][SiH:2]2O[N:1]12 (rearrangement): broken Si2–H4; formed N1–Si2, C3–H4; ΔE +13.9 ± 0.7 kcal/mol   barrier 61.7 ± 0.6 kcal/mol